Computed reactant, transition state and product (gas phase, electronic energies; ±3 kJ/mol)

C=C1/C(=N/C)CC1(C)Cl → C=C1C/C(=N\C)C1=C.Cl (loss of hydrogen chloride)

19
reactant, positions in Å
C -1.73 0.57 1.62
C -0.90 0.32 0.62
C -0.03 -0.82 0.24
N 0.24 -1.90 0.85
C 1.14 -2.82 0.19
C 0.36 -0.15 -1.08
C -0.48 1.08 -0.63
C 0.29 2.36 -0.39
Cl -1.86 1.42 -1.73
H -1.87 -0.15 2.41
H -2.31 1.49 1.65
H 1.98 -3.02 0.84
H 0.62 -3.76 0.03
H 1.51 -2.46 -0.78
H 1.42 0.07 -1.21
H -0.02 -0.65 -1.97
H 0.66 2.77 -1.33
H -0.35 3.10 0.09
H 1.13 2.15 0.27

19
transition state, 222 kJ/mol above the reactant
C -1.40 0.84 1.79
C -0.58 0.44 0.82
C 0.04 -0.84 0.38
N -0.13 -2.03 0.77
C 0.63 -3.07 0.11
C 0.89 -0.09 -0.66
C 0.16 1.15 -0.21
C 0.19 2.49 -0.65
Cl -1.84 0.89 -2.14
H -1.82 0.13 2.49
H -1.67 1.89 1.89
H 1.17 -3.64 0.86
H -0.07 -3.75 -0.38
H 1.33 -2.69 -0.64
H 1.96 -0.05 -0.43
H 0.74 -0.33 -1.71
H -0.64 2.25 -1.45
H -0.22 3.23 0.03
H 1.08 2.79 -1.19

19
product, 70 kJ/mol relative to the reactant
C -1.42 0.83 1.83
C -0.50 0.50 0.91
C 0.09 -0.78 0.46
N -0.08 -1.97 0.85
C 0.67 -3.01 0.17
C 0.94 -0.06 -0.61
C 0.31 1.24 -0.09
C 0.44 2.52 -0.42
Cl -2.04 1.09 -2.76
H -1.88 0.06 2.43
H -1.72 1.85 1.98
H 1.23 -3.58 0.92
H -0.03 -3.70 -0.30
H 1.37 -2.63 -0.58
H 2.02 -0.13 -0.47
H 0.68 -0.31 -1.64
H -1.26 1.57 -1.86
H -0.12 3.29 0.09
H 1.11 2.83 -1.21

Changing bonds at start, saddle and product (Å; atoms numbered as listed): C7–Cl9 1.79, 2.79, 3.56; C8–H17 1.09, 1.19, 2.42; Cl9–H17 2.88, 1.93, 1.28